Addition: 10 computed examples (gas phase, electronic energies; relative to separate molecules; closed-shell steps only; from a machine-learned potential, ±0.8 kcal/mol)

(reaction energy; kcal/mol)
BrC1N=NCO1.C=NC1CC1=C | C=N[C@@H]1C[C@@]1(C)N1COC(Br)=N1 | -34
CB/C=N/OC.FC#CCl | CO/N=C/B(C)/C(Cl)=C/F | -78
BrC1N=NCO1.C=NC1CC1=C | C=N[C@@H]1C[C@H]1CN1N=CO[C@@H]1Br | -45
C#CC1=CN1.FN1CC1 | C=C=C1N[C@@H]1[C@@H]1CN1F | -55
C=NC(C)=O.FC1=CCO[C]1 | CC(=O)/N=C/C1OCC=C1F | -60
CC(=N)/C=C/F.NC1CSN1 | CC(=N)C[C@@H](F)N[C@H]1CSN1 | -24
C=C1OP1.COCC#CN | COCC(=C=N)C1(C)OP1 | -47
CSN=C=O.O=CNNCO | CSNC(=O)O/C=N\NCO | -14
CCC(=N)S.COC=C1CC1 | CC[C@@](N)(S)[C@H](OC)C1=CC1 | 1
C=CC1=COO1.CC(Cl)=C(N)N | C=CC1(C(N)(N)C(=C)Cl)COO1 | -15